Computed reactant, transition state and product (electronic energies, gas phase; ±1.9 kJ/mol)

C=NC#CCl → N=CC#CCl

Reactant (Å):
C 0.084 1.429 0.681
N 0.180 0.872 -0.466
C -0.016 -0.457 -0.559
C -0.169 -1.637 -0.770
Cl -0.379 -3.237 -1.037
H -0.149 0.880 1.591
H 0.244 2.498 0.738

Transition state (Å), 564 kJ/mol above it:
C -0.001 0.796 0.583
N 0.263 1.659 -0.201
C 0.179 -0.212 -1.539
C -0.084 -1.263 -0.935
Cl -0.445 -2.575 0.018
H -0.234 -0.072 1.186
H 0.116 2.016 1.065

Product (Å), at -39 kJ/mol:
C 0.048 0.802 0.291
N 0.328 1.632 -0.637
C -0.129 -0.592 0.010
C -0.290 -1.775 -0.159
Cl -0.501 -3.372 -0.424
H -0.074 1.086 1.336
H 0.414 2.566 -0.242

Bond lengths, start to saddle to product (Å; atoms in order): C1–H7 1.08, 1.32, 1.88; N2–C3 1.35, 2.30, 2.36; C1–C3 2.26, 2.36, 1.43; N2–H7 2.02, 1.32, 1.02